Calculated start, saddle point and product (gas phase, no zero-point energy; machine-learned potential, ±0.7 kcal/mol)

C#C/C(CB(O)O)=N\[OH2+] → C=C1[OH+]B(O)C/C1=N/O

Reactant (Å):
C 0.39 0.12 -0.63
C 0.10 1.26 0.29
N 1.63 -0.11 -0.87
O 1.75 -1.37 -1.71
C -0.65 -0.66 -1.21
C -1.45 -1.37 -1.78
B -0.43 0.72 1.70
O -0.78 1.54 2.71
O -0.50 -0.62 1.84
H -0.65 1.90 -0.18
H 1.01 1.84 0.43
H 2.45 -1.19 -2.36
H 0.88 -1.56 -2.16
H -2.19 -1.97 -2.25
H -0.71 2.48 2.56
H -0.81 -0.90 2.70

Transition state (Å), 13.1 kcal/mol above it:
C 0.45 0.18 -0.60
C 0.13 1.31 0.31
N 1.63 0.01 -1.09
O 1.70 -1.16 -1.87
C -0.52 -0.80 -1.01
C -0.95 -1.75 -1.66
B -0.56 0.81 1.66
O -0.68 1.56 2.77
O -1.08 -0.44 1.62
H -0.58 1.97 -0.20
H 1.04 1.88 0.47
H 2.46 -1.04 -2.45
H 0.32 -1.57 -1.99
H -1.52 -2.55 -2.08
H -0.29 2.43 2.76
H -1.51 -0.71 2.43

Product (Å), at -20.0 kcal/mol:
C 0.65 0.28 -0.59
C 0.47 1.45 0.35
N 1.53 0.33 -1.52
O 1.56 -0.82 -2.28
C -0.26 -0.83 -0.30
C -0.51 -2.04 -0.78
B -0.68 0.99 1.29
O -1.39 1.41 2.32
O -1.05 -0.34 0.84
H 0.21 2.36 -0.19
H 1.39 1.66 0.90
H 2.26 -0.64 -2.92
H 0.06 -2.40 -1.61
H -1.28 -2.67 -0.35
H -1.20 2.28 2.67
H -1.73 -0.92 1.23

Changing bonds at start, saddle and product (Å; atoms numbered as listed): O4–H13 0.99, 1.44, 2.28; C5–O9 3.05, 2.71, 1.47; C6–H13 2.37, 1.32, 1.08